Calculated reaction path (gas phase, no zero-point energy; ±2 kJ/mol)

CN[C@@]1(C)O[C@H]1O → C/N=C(\C)C(O)O

Start (Å)
C -1.53 -1.08 0.85
N -0.27 -0.36 1.01
C 0.33 0.06 -0.19
C 0.79 -1.02 -1.12
O -0.30 1.20 -0.90
C 0.93 1.39 -0.22
O 0.90 2.13 0.94
H -1.94 -1.28 1.83
H -2.26 -0.52 0.26
H -1.35 -2.03 0.36
H -0.38 0.43 1.63
H 1.41 -1.73 -0.58
H -0.07 -1.55 -1.53
H 1.35 -0.59 -1.94
H 1.77 1.61 -0.87
H 0.82 3.06 0.71

Saddle point (Å), 69 kJ/mol above the start
C -1.60 -1.18 0.79
N -0.73 -0.05 0.57
C 0.30 0.04 -0.20
C 0.82 -1.08 -1.00
O -0.15 2.23 -0.68
C 0.85 1.48 -0.31
O 1.37 1.77 1.02
H -1.88 -1.21 1.84
H -2.49 -1.09 0.18
H -1.08 -2.11 0.55
H -0.99 0.86 0.95
H 1.57 -1.61 -0.41
H 0.06 -1.79 -1.31
H 1.33 -0.68 -1.87
H 1.72 1.45 -0.99
H 1.10 2.70 1.12

Product (Å), -65 kJ/mol from the start
C -1.84 -1.31 0.29
N -1.13 -0.05 0.17
C 0.10 0.02 -0.15
C 1.07 -1.08 -0.45
O -0.28 2.38 0.10
C 0.68 1.42 -0.16
O 1.70 1.41 0.81
H -2.16 -1.42 1.32
H -2.73 -1.26 -0.33
H -1.26 -2.19 0.01
H -1.06 1.88 0.41
H 1.80 -1.14 0.36
H 0.60 -2.05 -0.57
H 1.62 -0.84 -1.36
H 1.11 1.64 -1.14
H 1.97 2.32 0.94

Changing bonds at start, saddle and product (Å; atoms numbered as listed): N2–H11 1.01, 1.02, 1.95; C3–O5 1.48, 2.28, 2.41; O5–H11 2.64, 2.29, 0.97


COC1=CC(N)(N)C1(C)OC → CO/C(C)=C(/C=C(N)N)OC (ring opening)

Start (Å)
C -2.07 0.02 2.79
O -1.59 0.69 1.63
C -0.68 -0.01 0.95
C -0.07 -1.20 1.07
C 0.73 -1.00 -0.21
N 2.16 -1.11 -0.00
N 0.43 -1.80 -1.37
C 0.03 0.44 -0.30
C 0.93 1.64 -0.12
O -0.89 0.58 -1.36
C -0.30 0.97 -2.60
H -2.82 0.66 3.23
H -2.51 -0.94 2.51
H -1.25 -0.15 3.49
H -0.09 -2.00 1.79
H 2.66 -0.81 -0.83
H 2.46 -0.56 0.79
H 0.68 -2.77 -1.18
H -0.56 -1.76 -1.56
H 1.65 1.73 -0.93
H 1.48 1.57 0.81
H 0.33 2.55 -0.08
H 0.03 2.00 -2.57
H 0.53 0.31 -2.86
H -1.09 0.87 -3.34

Saddle point (Å), 130 kJ/mol above the start
C -2.34 -0.54 2.33
O -1.88 0.36 1.33
C -0.63 0.10 0.88
C 0.25 -0.89 1.26
C 1.00 -1.20 0.09
N 2.35 -1.49 0.20
N 0.49 -1.76 -1.13
C -0.13 0.75 -0.27
C 1.11 1.60 -0.23
O -1.08 1.08 -1.22
C -0.59 1.60 -2.45
H -3.39 -0.33 2.48
H -2.19 -1.57 2.01
H -1.81 -0.38 3.27
H 0.48 -1.26 2.26
H 2.83 -1.59 -0.68
H 2.86 -0.97 0.89
H 0.49 -2.77 -1.04
H -0.46 -1.46 -1.28
H 1.74 1.48 -1.12
H 1.70 1.34 0.64
H 0.84 2.66 -0.16
H -0.12 2.57 -2.32
H 0.11 0.91 -2.91
H -1.46 1.71 -3.09

Product (Å), -27 kJ/mol from the start
C -2.19 -1.12 1.34
O -1.75 0.23 1.25
C -0.50 0.37 0.70
C 0.60 -0.27 1.43
C 1.47 -1.14 0.88
N 2.39 -1.89 1.63
N 1.57 -1.41 -0.48
C -0.36 1.17 -0.37
C 0.95 1.63 -0.92
O -1.49 1.73 -0.92
C -1.55 1.69 -2.33
H -3.15 -1.10 1.85
H -2.31 -1.55 0.35
H -1.48 -1.73 1.91
H 0.65 -0.11 2.50
H 3.32 -1.87 1.23
H 2.42 -1.62 2.60
H 1.71 -2.40 -0.66
H 0.79 -1.04 -1.00
H 1.17 1.22 -1.91
H 1.76 1.34 -0.25
H 0.94 2.72 -1.01
H -0.76 2.29 -2.79
H -1.49 0.67 -2.70
H -2.52 2.11 -2.60

Bond lengths, start to saddle to product (Å; atoms in order): C5–C8 1.61, 2.28, 3.21


CCP1=CC=1CSN → C=C.NSCC1C=P1 (loss of ethylene)

Start (Å)
C 1.62 -1.78 -0.83
C 0.76 -1.14 -1.90
P -0.10 0.45 -1.45
C 0.89 1.17 -0.10
C -0.11 0.46 0.37
C -0.85 0.10 1.59
S -2.58 0.65 1.51
N -2.49 2.30 1.20
H 2.07 -2.71 -1.19
H 1.04 -2.02 0.06
H 2.43 -1.12 -0.52
H 1.35 -0.92 -2.79
H -0.03 -1.82 -2.22
H 1.71 1.80 0.18
H -0.36 0.50 2.48
H -0.92 -0.99 1.69
H -2.09 2.51 0.30
H -2.05 2.83 1.93

Saddle point (Å), 183 kJ/mol above the start
C 1.28 -1.91 -0.93
C 0.71 -1.36 -2.09
P -0.54 0.28 -1.43
C 0.51 1.19 -0.44
C 0.09 0.08 0.30
C -0.65 -0.00 1.61
S -2.24 0.87 1.57
N -1.82 2.50 1.44
H 2.33 -1.73 -0.69
H 0.84 -2.79 -0.48
H 0.83 -0.90 0.16
H 1.37 -0.86 -2.79
H -0.07 -1.94 -2.57
H 1.22 1.99 -0.39
H -0.05 0.38 2.43
H -0.91 -1.04 1.83
H -1.31 2.69 0.58
H -1.30 2.84 2.23

Product (Å), 102 kJ/mol from the start
C 1.59 -2.52 -1.34
C 1.07 -2.02 -2.45
P -0.79 0.58 -1.18
C 0.35 1.40 -0.33
C 0.05 0.19 0.46
C -0.78 0.24 1.74
S -2.34 1.12 1.58
N -1.91 2.76 1.53
H 2.56 -2.20 -0.98
H 1.08 -3.27 -0.76
H 0.79 -0.60 0.46
H 1.58 -1.26 -3.03
H 0.10 -2.34 -2.82
H 0.98 2.27 -0.25
H -0.21 0.68 2.57
H -1.06 -0.77 2.03
H -1.32 2.96 0.73
H -1.47 3.07 2.38

Bond lengths, start to saddle to product (Å; atoms in order): C1–H11 1.09, 1.55, 2.75; C2–P3 1.86, 2.17, 3.43; C5–H11 3.12, 1.23, 1.09